[R]CC(C#CC)CO (loss of formaldehyde): computed barriers for 5 substituents R (gas phase, no zero-point energy; products apart; closed-shell steps only; lowest routes found; machine-learned potential)

R = hydroxymethyl: CC#CC(CO)CCO → C=O.CC#CCCCO

R,barrier / kcal/mol,reaction energy / kcal/mol
H,93.7 ± 0.3,20.7 ± 0.3
hydroxy,94.1 ± 0.4,19.5 ± 0.3
2-oxopropyl,95.1 ± 0.5,21.5 ± 0.4
hydroxymethyl,95.2 ± 0.4,20.4 ± 0.4
cyano,95.4 ± 0.6,20.2 ± 0.6